Loss of chloride, calculated barrier and reaction energy (gas phase, electronic energies; products in contact; closed-shell steps only; from a machine-learned potential, ±0.6 kcal/mol)

(barrier, reaction energy; kcal/mol)
CCC(=O)[C@@](C)(N)[C@H](O)Cl>>CCC(=O)C(C)([NH3+])C=O.[Cl-]  17.6  9.1
CCSC(N)(Cl)OC>>CC[S+](C)C(N)=O.[Cl-]  62.1  -5.1
CSC([O-])(O)CCl>>CSC(=O)CO.[Cl-]  21.9  -19.3
C[C@@H]1CO[C@@]1(Cl)CN>>CC1=C(CN)[OH+]C1.[Cl-]  93.8  64.4